Isomers by computed energy, kcal/mol (gas phase, no zero-point energy; best shapes found; from a machine-learned potential, ±0.6 kcal/mol)

isomer,energy
CC(F)/C(=C/Cl)C(=O)F,0.0
C/C(CCl)=C(\F)C(=O)F,0.5
CC/C(Cl)=C(/F)C(=O)F,2.4
C[C@@H]1[C@H](Cl)[C@]1(F)C(=O)F,13.0
C=CC(Cl)/C(F)=C(\O)F,30.2

isomer,energy
N=CC1=NCC1=C=O,0.0
C#CC(=C=O)CN=N,32.0
O=C=C1CN2NC=C12,63.4

isomer,energy
C[C@@H]1CC(=N)C[C@H]1N,0.0
C/C=C\C/C(C)=N\N,32.2
C=C(C/C=C\C)NN,42.5

isomer,energy
CC1=NOCC1O,0.0
C=C(O)/C(C)=N\O,5.0
C=C(O)C(C)N=O,24.4
C/C=C(\O)CN=O,24.8